Calculated reactions (gas phase, no zero-point energy; relative to separate molecules; closed-shell steps only; from a machine-learned potential)

**BC=C.CCN1SC1=O**

| product | barrier (eV) | kind |
|---|---|---|
| C=CBOC1SN1CC | 0.41 ± 0.03 | addition |


**CCC(=C=N)C(C)C(C)=O**

| product | barrier (eV) | kind |
|---|---|---|
| C=C.CC(=O)C(C)C#CN | 2.74 ± 0.03 | loss of ethylene |
| C/C=C1\C(=N)[C@@](C)(O)[C@H]1C | 2.75 ± 0.03 |  |
| CC[C@@H](C#N)[C@H](C)C(C)=O | 2.85 ± 0.03 |  |
| C/C=C1\C(=N)O[C@@H](C)[C@H]1C | 2.99 ± 0.03 |  |
| C.C=C(C#N)C(C)C(C)=O | 3.54 ± 0.03 | loss of methane |


**COC1CSO1**

| product | barrier (eV) | kind |
|---|---|---|
| COC1CS1=O | 1.72 ± 0.09 | [1,2] shift of a group |
| C=S.COC=O | 1.91 ± 0.02 | retro-[2+2] cycloaddition |


**ClC1C=NNC1.S=C(Cl)C1=CC1**

| product | barrier (eV) | kind |
|---|---|---|
| [S-]/C(Cl)=C1\C[C@@H]1[N+]1=C[C@@H](Cl)CN1 | 0.57 ± 0.04 | addition |
| Cl[C@@H](S[C@H]1N=NC[C@@H]1Cl)C1=CC1 | 1.18 ± 0.04 | addition |


**NN[C]C1=CC1**

| product | barrier (eV) | kind |
|---|---|---|
| CC=C=C=NN | 1.45 ± 0.02 |  |
| C#CC(=C)NN | 1.62 ± 0.02 |  |
| N/N=C\C1=CC1 | 1.83 ± 0.02 | [1,2] hydrogen shift |
| NN=C=C1CC1 | 1.86 ± 0.02 | [1,4] hydrogen shift |


**CSCC(C)(O)[SiH3]**

| product | barrier (eV) | kind |
|---|---|---|
| CSCC(C)[SiH2]O | 2.34 ± 0.02 |  |
| CS/C=C(\C)[SiH3].O | 2.82 ± 0.02 | loss of water |
| C=C([SiH3])CSC.O | 2.89 ± 0.02 | loss of water |
| CSCC(C)=[SiH2].O | 2.99 ± 0.02 | loss of water |
| CCC(=O)[SiH3].CS | 3.61 ± 0.02 | loss of methanethiol |
| CC(=O)[SiH3].CSC | 4.16 ± 0.02 |  |


**NOC1(OC=O)CON1**

| product | barrier (eV) | kind |
|---|---|---|
| NOC1=NOC1.O=CO | 0.96 ± 0.03 | loss of formic acid |
| NOC(=O)CONC=O | 1.52 ± 0.03 |  |
| NO[C@@]12CON1[C@@H](O)O2 | 2.63 ± 0.03 |  |


**FC#CC1BC1.S=C1ON2CC12**

| product | barrier (eV) | kind |
|---|---|---|
| C[C@@H](B[C@@]12CN1OC2=S)C#CF | 0.47 ± 0.04 |  |


**C#CC(F)=S.O=C=C1N2CN12**

| product | barrier (eV) | kind |
|---|---|---|
| O=C1C=C(C(F)=S)C12N1CN12 | 0.40 ± 0.03 | [2+2] cycloaddition |
| O=C1C(C(F)=S)=CN2CN=C12 | 0.74 ± 0.09 |  |


**C=C(S)C(CC(C)=O)OC**

| product | barrier (eV) | kind |
|---|---|---|
| CO[C@@H]1C[C@@](C)(O)CC1=S | 1.57 ± 0.03 |  |
| C=C1S[C@@](C)(O)C[C@@H]1OC | 1.74 ± 0.03 |  |
| C=C(S)/C=C/C(C)=O.CO | 2.54 ± 0.03 | loss of methanol |
| C=C1C[C@@H](OC)[C@](C)(S)O1 | 2.55 ± 0.03 |  |
| C.C=C1SC(=O)CC1OC | 3.13 ± 0.03 | loss of methane |


**COC/[O+]=C\C=C\C1CCC1**

| product | barrier (eV) | kind |
|---|---|---|
| C=O.OC[CH+]/C=C/C1CCC1 | 5.03 ± 0.02 | loss of formaldehyde |


**C/N=C(\F)OC.C=C(N)CN**

| product | barrier (eV) | kind |
|---|---|---|
| C=N[C@@](F)(C[C@H](N)CN)OC | 1.55 ± 0.03 | addition |